Calculated relative energies of isomers, kJ/mol (gas phase, electronic energies; best shapes found; machine-learned potential)

C=CC(=C)N  0
N=C1CCC1  19 ± 2
CCC=C=N  34 ± 2
NC1=CCC1  39 ± 2

---

CC1=NSNCC1=O  0
C/C(=N/S)C(=O)C=N  72 ± 2
CC1=NSC1(O)C=N  87 ± 2
C/C(N=S)=C(/O)C=N  99 ± 9

---

C=C/C(Cl)=C(\C)CC(C)Cl  0
C/C=C(Cl)\C(C)=C\C(C)Cl  7 ± 3
C=C(CC(C)Cl)/C(Cl)=C\C  14 ± 3
C[C@H](Cl)C[C@]1(C)CC=C1Cl  33 ± 3
C/C=C(\Cl)[C@]1(C)C[C@]1(C)Cl  38 ± 3

---

CBOCCCC(C)=O  0
C[BH2-][O+]1CC1CC(C)=O  270 ± 3
C[BH2-]OC1C[O+]=C(C)C1  325 ± 3